Substituent effects on [R]C1=CC1 with chloride, computed (gas phase, no zero-point energy; relative to the pair in contact; lowest routes found)

R = fluoromethyl: FCC1=CC1.[Cl-] → [CH2-]/C=C(/Cl)CF

R,barrier / kJ/mol,reaction energy / kJ/mol
acetyl,123 ± 2,-91 ± 2
carboxy,145 ± 2,-81 ± 2
propynyl,151 ± 2,-6 ± 2
4-cyanophenyl,152 ± 4,-58 ± 4
2-thienyl,152 ± 3,-29 ± 3
2-furyl,160 ± 3,-23 ± 3
fluoromethyl,160 ± 2,1 ± 2
isopropyl,164 ± 2,50 ± 2
4-fluorophenyl,167 ± 3,-10 ± 3
tert-butyl,168 ± 2,56 ± 2
4-aminophenyl,171 ± 3,2 ± 3
cyclopropyl,182 ± 2,49 ± 2
bromo,189 ± 1,3 ± 2
chloro,191 ± 2,9 ± 2
mercapto,195 ± 2,30 ± 1